Easiest reactions found, calculated (gas phase, electronic energies; relative to the pair in contact; products in contact; closed-shell steps only; ±3 kJ/mol)

# C=[N+]([O-])[O-].COC/C=C\O

| product | barrier (kJ/mol) | reaction energy (kJ/mol) |
|---|---|---|
| COCC[N+](=O)[O-].[CH-]=CO | 412 | +167 |